Calculated relative energies of isomers, kcal/mol (gas phase, electronic energies; best shapes found)

| isomer | energy |
|---|---|
| BCOC(C)C | 0.0 |
| BC(C)(C)OC | 4.0 ± 0.4 |
| [BH3-]C/C(C)=[O+]\C | 12.7 ± 0.4 |

---

| isomer | energy |
|---|---|
| N/C=N/OC(O)(CN=O)NO | 0.0 |
| N/C=N/OC1(NO)CN(O)O1 | 25.4 ± 0.8 |
| N=CNOC1(NO)CN(O)O1 | 30.0 ± 0.8 |

---

| isomer | energy |
|---|---|
| NC(=O)c1ccc(N[N+](=O)[O-])cc1 | 0.0 |
| NC(=O)c1ccc(/N=[N+](\[O-])O)cc1 | 6.7 ± 0.9 |
| N=C1C=CC(C(N)=O)=CC1ON=O | 14.2 ± 0.9 |
| NC(=O)c1ccc(/[NH+]=N/O[O-])cc1 | 65.1 ± 0.9 |

---

| isomer | energy |
|---|---|
| N[C@H]1CO[C@H](F)CO1 | 0.0 |
| N[C@H]1CO[C@H](CF)O1 | 2.3 ± 0.6 |
| N=CCOC(O)CF | 12.9 ± 0.6 |
| NC(O)CO/C=C/F | 18.7 ± 0.6 |
| NC(CO)O/C=C/F | 19.9 ± 0.6 |
| NC(O)CO/C=C\F | 20.0 ± 0.6 |